Computed barriers and reaction energies (electronic energies, gas phase; from a machine-learned potential, ±2 kJ/mol)

reactant: C[C@@H]1N[S:1][C@:2]1(C)[NH2:3]
product: CC(N[SH:1])[C:2](C)=[NH:3]
bonds: broken S1–C2, N3–H4; formed S1–H4
barrier: 104 kJ/mol
reaction energy: -12 kJ/mol

reactant: C[C@@H]1N[S:1][C@@:2]1(N)[CH3:3]
product: CC(N[SH:1])[C:2](N)=[CH2:3]
bonds: broken S1–C2, C3–H4; formed S1–H4
barrier: 142 kJ/mol
reaction energy: 2 kJ/mol

reactant: C[C@@H]1N[S:1][C@@:2]1(N)[CH3:3]
product: C[C@@H]1N[S:1][CH2:3][C@@H:2]1N
bonds: broken S1–C2, C3–H4; formed S1–C3, C2–H4
barrier: 302 kJ/mol
reaction energy: -55 kJ/mol